Lowest calculated barriers found (gas phase, no zero-point energy; products apart; closed-shell steps only; machine-learned potential)

From OC(CBr)c1ccco1

| product | barrier (kcal/mol) | reaction energy (kcal/mol) | kind |
|---|---|---|---|
| Br.C=C(O)c1ccco1 | 62 ± 1 | 14 ± 1 | loss of hydrogen bromide |
| Br/C=C/c1ccco1.O | 71 ± 1 | 12 ± 1 | loss of water |
| BrC[C@H]1O[C@]12CC=CO2 | 74 ± 1 | 24 ± 1 |  |
| O=CCBr.c1ccoc1 | 82 ± 1 | 20 ± 1 |  |
| O=C/C=C\C=C(\O)CBr | 83 ± 1 | 12 ± 1 |  |
| O[C@H]1[C@@H](Br)[C@]12C=CCO2 | 83 ± 1 | 36 ± 1 |  |
| O/C(CBr)=C1/C=CCO1 | 85 ± 1 | 11 ± 1 | [1,5] hydrogen shift |
| CBr.O=Cc1ccco1 | 89 ± 2 | 13 ± 1 | loss of bromomethane |